Isomers by computed energy, kcal/mol (gas phase, no zero-point energy; best shapes found)

| isomer | energy |
|---|---|
| Clc1ccc(C2C=CC=CC=C2)cc1 | 0.0 |
| Clc1ccc([C@H]2[C@H]3C=CC=C[C@H]32)cc1 | 4.7 ± 1.0 |
| ClC1=C[C@H]2[C@@H]3C=C[C@H]4[C@@H](C=C3)[C@@]24C=C1 | 21.9 ± 1.0 |

---

| isomer | energy |
|---|---|
| N=C(NC1CC1)SOC(F)(F)F | 0.0 |
| CC/C=N/C(=S)NOC(F)(F)F | 9.0 ± 0.8 |
| FC(F)(F)ONC(=S)NC1CC1 | 12.5 ± 0.8 |
| FC(F)(F)O/N=C(/S)NC1CC1 | 17.1 ± 0.8 |
| FC(F)(F)ON/C(S)=N\C1CC1 | 31.8 ± 0.8 |
| FC(F)(F)O/N=C(/[S-])[NH2+]C1CC1 | 37.8 ± 0.8 |

---

| isomer | energy |
|---|---|
| COC1=NSC(=O)C1 | 0.0 |
| C=C1OSN=C1OC | 30.8 ± 2.1 |
| COC1(N=S)CC1=O | 80.1 ± 2.1 |

---

| isomer | energy |
|---|---|
| N=C1CNC(=S)N1 | 0.0 |
| N#CCNC(N)=S | 9.1 ± 0.5 |
| N=C1CNC(=N)S1 | 16.1 ± 0.5 |
| N#CCSC(=N)N | 16.7 ± 0.5 |
| N#CC/N=C(\N)S | 21.0 ± 0.5 |
| N#CCNC(=N)S | 21.4 ± 0.5 |
| N#CC/N=C(/[NH3+])[S-] | 34.2 ± 0.5 |
| N#CC[NH2+]C(=N)[S-] | 38.9 ± 0.5 |
| C=C=NSC(=N)N | 47.3 ± 0.5 |

---

| isomer | energy |
|---|---|
| CC(=O)ONC(=S)Nc1ccc(F)cc1 | 0.0 |
| CC(=O)O/N=C(/S)Nc1ccc(F)cc1 | 7.3 ± 1.1 |
| CC(=O)O/N=C(\[S-])[NH2+]c1ccc(F)cc1 | 22.8 ± 1.1 |

---

| isomer | energy |
|---|---|
| C/N=C/C(=N\O)N(C)O | 0.0 |
| C/N=C/C(N[O-])=[N+](\C)O | 8.3 ± 0.6 |
| CN/C=C(\N=O)N(C)O | 11.0 ± 0.6 |